Isomers, calculated energies in kJ/mol (electronic energies, gas phase; best shapes found; machine-learned potential)

C=C=NC#CC(=C)C < C=CN=C=C1CC1=C < C=C1CC(C)=C=C=N1
0, 45 ± 2, 62 ± 3

C/N=C/C=C\Cl < C=N[C@@H]1C[C@H]1Cl < CN1[C@H]2C(Cl)[C@@H]21
0, 50 ± 2, 205 ± 2

CC(=C=S)/N=C/CSNP < CC(=C=S)NC1CSN1P < C/C(C#[S+])=N/C(C[S-])NP
0, 47 ± 3, 135 ± 9

CCCC(=O)C(C)(F)CBr < CCCC(=O)C(F)(Br)CC < CC/C=C(\O)C(F)(Br)CC
0, 10 ± 3, 50 ± 3